Easiest calculated reactions found for NCC1CCC1, by partner (gas phase, electronic energies; reactants and products apart; closed-shell steps only)

| partner | products | barrier (kJ/mol) | reaction energy (kJ/mol) |
|---|---|---|---|
| formic acid | OC(O)NCC1CCC1 | 136 ± 3 | -6 ± 3 |
| hydroxyborane | NC(BO)C1CCC1.[H][H] | 167 ± 2 | 20 ± 2 |
| methyl vinyl ether | COC(C)NCC1CCC1 | 223 ± 3 | -86 ± 3 |
| 1-methoxybutadiene | COC/C=C\C[C@@H]1C[C@H](CN)C1 | 272 ± 4 | -65 ± 4 |
| hydrogen fluoride | FCC1CCC1.N | 278 ± 2 | 7 ± 2 |
| N,N-dimethylvinylamine | CN(C)C(N)CCC1CCC1 | 382 ± 3 | -92 ± 3 |
| hydroxylamine | N.NOCC1CCC1 | 306 ± 2 | -7 ± 2 |
| nitrone | C=NO.CNCC1CCC1 | 273 ± 3 | -18 ± 3 |
| silane | [H][H].[SiH3]NCC1CCC1 | 177 ± 2 | -26 ± 2 |
| formonitrile oxide | O/N=C\NCC1CCC1 | 66 ± 3 | -141 ± 3 |
| methanethiol | CCCC(CN)SC | 296 ± 9 | -120 ± 2 |